Isomers by computed energy, eV (electronic energies, gas phase; best shapes found; from a machine-learned potential, ±0.013 eV)

CC(=O)OCC=O  0.00
CC(=O)O/C=C/O  0.44
C=C(O)O/C=C/O  1.59